Lowest calculated barriers found (gas phase, electronic energies; reactants and products apart; from a machine-learned potential, ±4 kJ/mol)

Reactant: C=C(N)OC=N.CCC(F)C=O
Product: CC[C@@H](F)[C@H](O)CC(=N)OC=N
Reaction energy: -112 kJ/mol
Barrier: 46 kJ/mol

Reactant: C=C(N)OC=N.CCC(F)C=O
Product: CCC(F)COCC(=N)OC=N
Reaction energy: -58 kJ/mol
Barrier: 219 kJ/mol

Reactant: C=C(N)OC=N.CCC(F)C=O
Product: C=C(NC=O)OC=N.CCCF
Reaction energy: -37 kJ/mol
Barrier: 318 kJ/mol

Reactant: C=C(N)OC=N.CCC(F)C=O
Product: CCCC(F)C=O.N=CO[C]N
Reaction energy: 86 kJ/mol
Barrier: 401 kJ/mol